Addition: 4 computed examples (gas phase, no zero-point energy; relative to the pair in contact; closed-shell steps only)

(barrier, reaction energy; kJ/mol)
C=C.NC#[O+] | CCNC#[O+] | 74 ± 2 | -85 ± 1
C=[N+]([O-])[O-].O=C(Cc1ccncc1)OO | O=[N+]([O-])CC([O-])(Cc1ccncc1)OO | 89 ± 4 | -3 ± 4
C=[N+]([O-])[O-].O=C(Cc1ccncc1)OO | O=C(CC1=CC=[N+]=CC1CN([O-])[O-])OO | 121 ± 4 | 107 ± 4
C=CC(=O)C=C.[Br-] | C/C=C([O-])\C=C/Br | 305 ± 9 | 160 ± 2